Calculated reactions, lowest barriers found (electronic energies, gas phase; products apart, ions in contact; closed-shell steps only; ±2 kJ/mol)

{
 "reactant": "NC#CC(=O)NC=O",
 "reactions_kj_mol": [
  {
   "product": "N=C=C=C(O)NC=O",
   "reaction_energy": 50,
   "barrier": 189,
   "type": "[1,5] hydrogen shift"
  },
  {
   "product": "NC#CC(=O)/N=C/O",
   "reaction_energy": 59,
   "barrier": 198,
   "type": "[1,3] hydrogen shift"
  },
  {
   "product": "C#CN.O=C=NC=O",
   "reaction_energy": 102,
   "barrier": 267
  },
  {
   "product": "N=C=C=C=O.NC=O",
   "reaction_energy": 58,
   "barrier": 280
  },
  {
   "product": "N=C=CC(=O)NC=O",
   "reaction_energy": -34,
   "barrier": 340
  }
 ]
}

{
 "reactant": "CCC1CC=C1CCl",
 "reactions_kj_mol": [
  {
   "product": "C=C/C(=C/CC)CCl",
   "reaction_energy": -36,
   "barrier": 146,
   "type": "ring opening"
  },
  {
   "product": "C=C/C(=C\\CC)CCl",
   "reaction_energy": -35,
   "barrier": 166,
   "type": "ring opening"
  },
  {
   "product": "C=C.ClCC1=CCC1",
   "reaction_energy": 115,
   "barrier": 254,
   "type": "loss of ethylene"
  },
  {
   "product": "CC[C@@H]1[C@@H]2C[C@]12CCl",
   "reaction_energy": 70,
   "barrier": 334
  }
 ]
}

{
 "reactant": "CC(C)[C@@H](N)[C@@H](C)S",
 "reactions_kj_mol": [
  {
   "product": "CC(C)[C@H]1[NH2+][C@H]1C.[SH-]",
   "reaction_energy": 269,
   "barrier": 278
  },
  {
   "product": "C/C(S)=C\\C(C)C.N",
   "reaction_energy": 55,
   "barrier": 288,
   "type": "loss of ammonia"
  },
  {
   "product": "CC(C)CN.CC=S",
   "reaction_energy": 98,
   "barrier": 315
  },
  {
   "product": "CC(C)C=N.CCS",
   "reaction_energy": 78,
   "barrier": 410
  },
  {
   "product": "CC(S)C=N.CCC",
   "reaction_energy": 76,
   "barrier": 430
  }
 ]
}